Calculated relative energies of isomers, kcal/mol (electronic energies, gas phase; best shapes found; ±0.4 kcal/mol)

| isomer | energy |
|---|---|
| C=C(N)C(=O)O | 0.0 |
| N[C]C=C(O)O | 41.5 |
| NC1=CC1(O)O | 56.7 |
| NC1(O)C=C1O | 63.1 |

| isomer | energy |
|---|---|
| CO[C@@]12[C@H](O)CC[C@@H]1N[C@H]2C | 0.0 |
| CO[C@]12CCC[C@H]1ON[C@H]2C | 16.9 |
| CO[C@@]1([C@H](C)NO)C=CCC1 | 28.1 |